Lowest calculated barriers found (electronic energies, gas phase; reactants and products apart; closed-shell steps only; ±0.7 kcal/mol)

From CC1=N[C@H]2CC[C@@]12O
* CC1=NCCCC1=O, ΔE = -40.1 kcal/mol, barrier 65.7 kcal/mol
* C=C.CC1=NC=C1O, ΔE = +54.6 kcal/mol, barrier 69.6 kcal/mol  (retro-[2+2] cycloaddition)
* CCC1N=C(C)C1=O, ΔE = -18.8 kcal/mol, barrier 73.4 kcal/mol

* * *

From C=C[C@](N)(O)[C@](C)(F)CC
* C=CC(=O)C(C)(F)CC.N, ΔE = +3.5 kcal/mol, barrier 39.1 kcal/mol  (loss of ammonia)
* C=CC(=N)C(C)(F)CC.O, ΔE = +8.2 kcal/mol, barrier 53.6 kcal/mol  (loss of water)
* C=CC(N)(O)/C(C)=C/C.F, ΔE = +14.8 kcal/mol, barrier 56.3 kcal/mol  (loss of hydrogen fluoride)
* C=CC(N)(O)C(=C)CC.F, ΔE = +16.2 kcal/mol, barrier 56.5 kcal/mol  (loss of hydrogen fluoride)
* CC[C@@](C)(F)C(=O)[C@H](C)N, ΔE = -12.8 kcal/mol, barrier 66.0 kcal/mol
* C=C.CCC(C)(F)C(=N)O, ΔE = +6.6 kcal/mol, barrier 95.0 kcal/mol  (loss of ethylene)

* * *

From C/C=C1/NC1F.C=C(F)c1nc(=S)oo1
* C[C@H](C1=N[C@H]1F)[C@](C)(F)c1nc(=S)oo1, ΔE = -36.5 kcal/mol, barrier 24.1 kcal/mol  (addition)
* C=C[C@]1([C@@]2(C(=C)F)NC(=S)OO2)N[C@@H]1F, ΔE = -23.1 kcal/mol, barrier 31.2 kcal/mol  (addition)